Lowest calculated barriers found (gas phase, electronic energies; reactants and products apart; closed-shell steps only)

reaction, reaction energy, barrier (kcal/mol)
COC(CC=O)CCC(C)=O >> COC(/C=C\O)CCC(C)=O  8 ± 1  57 ± 1
COC(CC=O)CCC(C)=O >> C=CO.CO/C=C\CC(C)=O  31 ± 1  65 ± 1
COC(CC=O)CCC(C)=O >> C=C(O)CCC(CC=O)OC  12 ± 1  70 ± 1
COC(CC=O)CCC(C)=O >> COC(CC=O)C/C=C(/C)O  7 ± 1  72 ± 1
COC(CC=O)CCC(C)=O >> C=CC(CC=O)OC.CC=O  31 ± 1  83 ± 1
COC(CC=O)CCC(C)=O >> CCC(C)=O.CO/C=C/C=O  15 ± 1  97 ± 1
COC(=O)CC(CC=O)C(=O)OC >> COC(=O)[C@H]1C=CO[C@@](O)(OC)C1  15 ± 1  46 ± 1
COC(=O)CC(CC=O)C(=O)OC >> COC(=O)[C@H]1C=C(OC)O[C@@H](O)C1  17 ± 1  47 ± 1
COC(=O)CC(CC=O)C(=O)OC >> COC(=O)CC1=C(OC)OC(O)C1  20 ± 1  53 ± 1
COC(=O)CC(CC=O)C(=O)OC >> COC(=O)C/C(CC=O)=C(\O)OC  24 ± 1  80 ± 1
C/C=C\C1=CN1.N=CC(=O)C=O >> C[C@H]1C=C2N[C@@H]2N[C@@H]1C(=O)C=O  -45 ± 1  7 ± 1
C/C=C\C1=CN1.N=CC(=O)C=O >> C[C@H]1C=C2N[C@@H]2O[C@]1(C=N)C=O  -37 ± 1  16 ± 1
C/C=C\C1=CN1.N=CC(=O)C=O >> C=C[C@H](C1=CN1)[C@@H](N)C(=O)C=O  -18 ± 1  18 ± 1
C/C=C\C1=CN1.N=CC(=O)C=O >> C=C[C@H](C1=CN1)[C@@H](O)C(=O)C=N  -18 ± 1  27 ± 1
[BH3-]/[NH+]=C(\C)c1ccc(C#N)cc1 >> BNC(C)c1ccc(C#N)cc1  -26 ± 1  26 ± 1
CCOC(=O)C(C)=C=C=O >> C[C@H]1OC(=O)[C@@]1(C)C=C=O  -15 ± 1  51 ± 2
CCOC(=O)C(C)=C=C=O >> C=C.CC(=C=C=O)C(=O)O  19 ± 1  52 ± 1
CC(Br)CC=O >> C=CC.O=CBr  23 ± 1  51 ± 1
CC(Br)CC=O >> Br.C/C=C/C=O  17 ± 1  53 ± 1
CC(Br)CC=O >> Br.C=CCC=O  24 ± 1  54 ± 1
CC(Br)CC=O >> C=CBr.C=CO  37 ± 1  66 ± 1
CC(Br)CC=O >> CC(Br)/C=C/O  8 ± 1  68 ± 1
CC(Br)CC=O >> CCC(Br)C=O  2 ± 1  69 ± 1
CC(Br)CC=O >> O=CCCCBr  1 ± 1  70 ± 1
CC(C)C(CC=O)CB(O)O >> C=CO.CC(C)/C=C/B(O)O  30 ± 1  56 ± 1
CC(C)C(CC=O)CB(O)O >> CC(C)C(/C=C/O)CB(O)O  9 ± 1  70 ± 1
CC(C)C(CC=O)CB(O)O >> C=C(CB(O)O)C(C)C.C=O  29 ± 1  71 ± 1
CC(C)C(CC=O)CB(O)O >> CC(C)C(C)CB(O)O.[C-]#[O+]  1 ± 1  90 ± 1
CC(C)C(CC=O)CB(O)O >> CCC.O=CC/C=C/B(O)O  23 ± 1  101 ± 1
C/N=C(\N)C(=O)C(=N)O >> C/N=C(\N)C(=O)C(N)=O  -10 ± 1  38 ± 1
C/N=C(\N)C(=O)C(=N)O >> C/N=C(\N)C1(O)NC1=O  26 ± 1  44 ± 1
C/N=C(\N)C(=O)C(=N)O >> C/N=C(\N)C1(O)OC1=N  26 ± 1  47 ± 1
C/N=C(\N)C(=O)C(=N)O >> C/N=C1\NC(N)(O)C1=O  19 ± 1  54 ± 1
C/N=C(\N)C(=O)C(=N)O >> C/N=C(\N)C(=O)C#N.O  13 ± 1  65 ± 1
OOSC#CC1CC1 >> [C]1SOOC1C1CC1  6 ± 1  41 ± 1
C[O+]1CC2(F)C=NC3[BH-]1C32 >> COB[C@H]1N=C[C@@]2(F)C[C@@H]12  -34 ± 1  45 ± 1
C[O+]1CC2(F)C=NC3[BH-]1C32 >> C[C@H]1N=C[C@@]2(F)COB[C@@H]12  -67 ± 1  53 ± 1
C[O+]1CC2(F)C=NC3[BH-]1C32 >> C[O+]1[BH2-]C2=CN=CC2(F)C1  -1 ± 1  56 ± 1
C[O+]1CC2(F)C=NC3[BH-]1C32 >> CBOCC1(F)C=CN=C1  -46 ± 1  58 ± 1
C[O+]1CC2(F)C=NC3[BH-]1C32 >> BC1=CC(F)(COC)C=N1  7 ± 1  67 ± 1
CC1=C2B[C@H]2C[C@@H]1Cl >> C[C@]12BC1=CC[C@@H]2Cl  5 ± 1  8 ± 1
CC1=C2B[C@H]2C[C@@H]1Cl >> CC1=CCC2=C1B2.Cl  -8 ± 1  36 ± 1
CC1=C2B[C@H]2C[C@@H]1Cl >> BC1=CCC(Cl)=C1C  -38 ± 1  38 ± 1
C[C@H](F)[C@H](C)N=N >> C/C=N/N.C=CF  24 ± 1  53 ± 1
C[C@H](F)[C@H](C)N=N >> C/C=N\N.C=CF  24 ± 1  57 ± 1
C[C@H](F)[C@H](C)N=N >> C/C(=N/N)C(C)F  -5 ± 1  67 ± 1